Calculated reactions and barriers (gas phase, electronic energies; products apart; ±2 kJ/mol)

N#CC(C[SH:1])[C:2](N)=[O:3]>>N#C[C@@H]1C[S:1][C@:2]1(N)[OH:3]
broken S1-H4; formed S1-C2, O3-H4
barrier 169 kJ/mol, ΔE 90 kJ/mol

N#CC(CS)C([NH2:1])=[O:2]>>N#CC(CS)C(=[NH:1])[OH:2]
broken N1-H3; formed O2-H3
barrier 202 kJ/mol, ΔE 56 kJ/mol

NC(=O)[CH:2](C#[N:3])[CH2:1][SH:4]>>NC(=O)[CH:2]=C=[NH:3].[CH2:1]=[S:4]
broken C1-C2, S4-H5; formed N3-H5
barrier 234 kJ/mol, ΔE 209 kJ/mol

O=[C:3]([CH:1](C#[N:2])CS)[NH2:4]>>O=[C:3]=[NH:4].SC[CH:1]=C=[NH:2]
broken C1-C3, N4-H5; formed N2-H5
barrier 264 kJ/mol, ΔE 176 kJ/mol

N#C[CH:1](CS)[C:2](=O)[NH2:3]>>N#C[CH2:1]CS.O=[C:2]=[NH:3]
broken C1-C2, N3-H4; formed C1-H4
barrier 356 kJ/mol, ΔE 64 kJ/mol